Computed reactions, easiest found (gas phase, no zero-point energy; products apart)

reaction, barrier, reaction energy (kcal/mol)
CC/C(O)=C(\O)C(C)OC>>C/C=C(/O)C(O)CC.C=O,54.5 ± 0.5,12.8 ± 0.4
CC/C(O)=C(\O)C(C)OC>>CC[C@@H](O)C(=O)[C@H](C)OC,61.6 ± 0.5,-7.9 ± 0.4
CC/C(O)=C(\O)C(C)OC>>C.C=C(O)C(=O)C(C)OC,66.3 ± 0.4,5.9 ± 0.4
CC/C(O)=C(\O)C(C)OC>>CCC(O)=C=C(C)OC.O,87.7 ± 0.4,21.8 ± 0.4
CC/C(O)=C(\O)C(C)OC>>CC.COC(C)C(O)=C=O,90.8 ± 0.4,27.3 ± 0.4
C=CCCCCOC(C)=O>>C=CCCC=C.CC(=O)O,53.9 ± 0.4,15.5 ± 0.4
C=CCCCCOC(C)=O>>C=CC.C=CCOC(C)=O,60.4 ± 0.4,24.4 ± 0.4
C=CCCCCOC(C)=O>>C=CCCCCOC(=C)O,74.8 ± 0.4,26.5 ± 0.4
C=CCCCCOC(C)=O>>C=C=O.C=CCCCCO,77.5 ± 0.4,41.6 ± 0.4
C=CCCCCOC(C)=O>>C=CCCCC=O.CC=O,78.7 ± 0.4,29.6 ± 0.4
C=CCCCCOC(C)=O>>CC(=O)OC1CCCCC1,106.3 ± 0.4,-24.5 ± 0.4
C/C=C(/C=C=N)C(C)=O>>C=C/C(C=C=N)=C(/C)O,31.9 ± 0.6,7.5 ± 0.6
C/C=C(/C=C=N)C(C)=O>>CC/C(=C\C#N)C(C)=O,40.0 ± 0.7,-28.1 ± 0.6
C/C=C(/C=C=N)C(C)=O>>CC(=O)C1(C=C=N)CC1,61.9 ± 2.1,4.8 ± 0.6
C/C=C(/C=C=N)C(C)=O>>C/C=C(\C(C)=O)C1C=N1,61.9 ± 0.6,17.6 ± 0.6